Calculated reactions, lowest barriers found (gas phase, electronic energies; products apart; closed-shell steps only; from a machine-learned potential)

reaction, barrier, reaction energy (eV)
C/C=C(\F)CC=O>>C=C(F)C(C)C=O,2.60 ± 0.02,0.03 ± 0.02
C/C=C(\F)CC=O>>C=C[C@@]1(F)C[C@H]1O,2.82 ± 0.02,0.93 ± 0.02
C/C=C(\F)CC=O>>C/C=C(F)/C=C/O,2.84 ± 0.02,0.16 ± 0.02
C/C=C(\F)CC=O>>C=C[C@@]1(F)C[C@@H]1O,2.94 ± 0.02,1.00 ± 0.02
C/C=C(\F)CC=O>>CC=C=CC=O.F,2.94 ± 0.02,0.95 ± 0.02
C=C1NCN=C1C#N>>C=NC1(C#N)CC1=N,2.78 ± 0.09,1.67 ± 0.02
C=C1NCN=C1C#N>>Cc1[nH]cnc1C#N,3.07 ± 0.02,-1.26 ± 0.02
C=C1NCN=C1C#N>>CC1=NCN=C1C#N,3.34 ± 0.03,-0.46 ± 0.02
C=C1NCN=C1C#N>>C=NC(=C)C(=N)C#N,4.26 ± 0.03,0.70 ± 0.02
C=C1NCN=C1C#N>>C=C=NC/N=C/C#N,4.28 ± 0.02,1.30 ± 0.02
C=C1NCN=C1C#N>>C=c1[nH]cnc1=C=N,4.50 ± 0.03,0.69 ± 0.03